Lowest calculated barriers found (electronic energies, gas phase; products apart; closed-shell steps only; from a machine-learned potential, ±0.9 kcal/mol)

Reactions of C[BH2-]C(C#[O+])Cc1ccc(F)cc1
→ BC.O=C1C=CC2=CC=C(F)C1C2: energy change +46.4 kcal/mol; barrier 109.3 kcal/mol